Isomers, calculated energies in kcal/mol (electronic energies, gas phase; best shapes found; ±0.6 kcal/mol)

| isomer | energy |
|---|---|
| CS/C(C)=C1\CC[SiH2]S1 | 0 |
| C=C(SC)[C@H]1CC[Si@H]1S | 11 |
| C=C(SC)C1(S)CC[SiH2]1 | 40 |

---

| isomer | energy |
|---|---|
| CCC/C([O-])=C\C(C)=O | 0 |
| CCC/C(=C\[O-])C(C)=O | 1 |
| C=C([O-])CC(=O)CCC | 18 |
| CCCC(O)=C=C(C)[O-] | 42 |

---

| isomer | energy |
|---|---|
| C=C1C[Si@H]2C[C@@]12C(C)=O | 0 |
| C=C1C[SiH]=C/C1=C(/C)O | 4 |
| C#CC[SiH]1C/C1=C(\C)O | 26 |

---

| isomer | energy |
|---|---|
| C=C(F)C1=NC1 | 0 |
| C=N[C]C(=C)F | 10 |
| C/N=C1C=C\1F | 21 |
| C=NC1=C(F)C1 | 24 |

---

| isomer | energy |
|---|---|
| CC(OC=O)/C(C#CF)=N/O | 0 |
| CC(OC=O)/C(C#CF)=[NH+]/[O-] | 9 |
| C=COC(O)C(=C=CF)N=O | 32 |
| C[C@@H](O)[C@](C#CF)(C=O)N=O | 32 |
| C[C@H]1O[C@H](O)[C@]1(C#CF)N=O | 39 |

---

| isomer | energy |
|---|---|
| C/C=C(/C)OCOC(C)=O | 0 |
| C/C=C(\C)OCOC(C)=O | 1 |
| C=C(CC)OCOC(C)=O | 2 |
| C=C1OCOC(C)(CC)O1 | 13 |

---

| isomer | energy |
|---|---|
| C/C(C=S)=C(/C)OC(C)C=O | 0 |
| C/C=C/OC(C)(C=S)C(C)=O | 1 |
| C=C1O[C@H](C)CO[C@]1(C)C=S | 1 |
| C=CCOC(C)(C=S)C(C)=O | 4 |

---

| isomer | energy |
|---|---|
| C=C1[C@H](C)CC[C@@H]1ON | 0 |
| C=C1[C@H](ON)CC[C@H]1C | 0 |
| C=CC(ON)/C(C)=C/C | 17 |
| C/C=C(\C)[C@H]1ON[C@@H]1C | 18 |

---

| isomer | energy |
|---|---|
| CC(C(=O)CC=O)=S(C)(=O)[O-] | 0 |
| CC(C(=O)/C=C/O)=S(C)(=O)[O-] | 11 |
| C=C(C(=O)CC[O-])S(C)(=O)=O | 32 |
| C=S([O-])(O)=C(C)C(=O)CC=O | 49 |
| CC1(S(C)(=O)=O)O[CH-]CC1=O | 53 |

---

| isomer | energy |
|---|---|
| CC1(F)CC1=C=O | 0 |
| CC1=C(CF)C1=O | 3 |
| C=C1C(=O)C1(C)F | 18 |